Calculated reactions, lowest barriers found (electronic energies, gas phase; products apart; closed-shell steps only; machine-learned potential)

COC(N)CN
1. CO.N=CCN; reaction energy 17.8 ± 0.4 kcal/mol, Ea = 56.7 ± 0.4 kcal/mol
2. COC=N.[CH2-][NH3+]; reaction energy 78.0 ± 0.5 kcal/mol, Ea = 71.2 ± 0.4 kcal/mol
3. CO[C-](N)C[NH3+]; reaction energy 73.1 ± 0.4 kcal/mol, Ea = 75.0 ± 0.4 kcal/mol
4. CN.NCC=O; reaction energy 11.6 ± 0.4 kcal/mol, Ea = 75.9 ± 0.4 kcal/mol
5. CO/C=C/N.N; reaction energy 19.5 ± 0.4 kcal/mol, Ea = 76.3 ± 0.4 kcal/mol
6. CO/C=C\N.N; reaction energy 16.9 ± 0.4 kcal/mol, Ea = 79.9 ± 0.4 kcal/mol
7. COC(=N)CN.[H][H]; reaction energy 19.6 ± 0.4 kcal/mol, Ea = 98.1 ± 0.4 kcal/mol
CSC1CC(Br)=CC(=O)O1
1. CSC(=O)/C=C(/Br)CC=O; reaction energy 10.8 ± 0.7 kcal/mol, Ea = 51.6 ± 0.8 kcal/mol
2. CSC(Br)(C=C=O)CC=O; reaction energy 25.4 ± 0.7 kcal/mol, Ea = 54.1 ± 0.7 kcal/mol
3. C=C(Br)C=C=O.CSC=O; reaction energy 37.7 ± 0.7 kcal/mol, Ea = 61.2 ± 0.7 kcal/mol
4. CSC(O)/C=C(/Br)C=C=O; reaction energy 30.6 ± 0.7 kcal/mol, Ea = 69.5 ± 0.7 kcal/mol
5. CSC(=O)CC(Br)C=C=O; reaction energy 9.6 ± 0.7 kcal/mol, Ea = 69.9 ± 0.7 kcal/mol
6. CSC(=O)C/C(Br)=C\C=O; reaction energy 11.0 ± 0.7 kcal/mol, Ea = 70.5 ± 0.7 kcal/mol
7. CSC1CC(Br)=C=C(O)O1; reaction energy 54.5 ± 0.7 kcal/mol, Ea = 74.3 ± 0.7 kcal/mol
C/C=C(/O)SC(C)OC
1. C=COC.CCC(O)=S; reaction energy 10.2 ± 0.6 kcal/mol, Ea = 44.1 ± 0.7 kcal/mol
2. CC=C=O.COC(C)S; reaction energy 19.2 ± 0.6 kcal/mol, Ea = 53.2 ± 0.6 kcal/mol
CC1(CF)CC=C1Br
1. C=C/C(Br)=C(/C)CF; reaction energy -4.8 ± 0.6 kcal/mol, Ea = 35.3 ± 0.6 kcal/mol
2. CC1(F)CC=C(Br)C1; reaction energy -26.9 ± 0.6 kcal/mol, Ea = 73.1 ± 0.6 kcal/mol
3. C[C@]12CC[C@@]1(Br)[C@@H]2F; reaction energy 9.5 ± 0.6 kcal/mol, Ea = 75.0 ± 0.6 kcal/mol
4. C[C@@]12C[C@@H](C1)[C@]2(F)Br; reaction energy 12.7 ± 0.6 kcal/mol, Ea = 87.0 ± 2.1 kcal/mol